[1,3] hydrogen shift, calculated (gas phase, no zero-point energy; closed-shell steps only; ±0.03 eV)

barrier, reaction energy in eV
NC1=NCCC1(O)S>>N=C1NCCC1(O)S  2.47  0.18
C=C[SiH]1CN(C)CCC1=O>>C=C[SiH]1CN(C)CC=C1O  2.86  0.18
N#CCN1CNCC1=S>>N#CCN1CNC=C1S  2.96  0.86
C/C=C(/N)C=C=C(C)O>>C/C=C(N)\C=C\C(C)=O  1.81  -1.12
C=C(O)C1(Br)CC1>>CC(=O)C1(Br)CC1  2.42  -0.59
CC(=O)C/C(CF)=C(\C)Br>>C=C(O)C/C(CF)=C(\C)Br  3.02  0.49
CCOC(N)(F)CC(C)=O>>C=C(O)CC(N)(F)OCC  3.28  0.37
CN1CCC(PN)=C1N>>C[NH+]1CCC(PN)=C1[NH-]  2.44  1.37
CC(=O)/C=C/C(N)N>>C=C(O)/C=C/C(N)N  2.98  0.47
CNC1=NOC(C)NN1>>C/N=C1\NNC(C)ON1  2.42  0.45